Easiest reactions found, calculated (electronic energies, gas phase; relative to separate molecules; products apart, ions in contact; closed-shell steps only; from a machine-learned potential)

Reactant: Br.COCN=C=S
Product: COCNC(=S)Br
Reaction energy: -45 ± 2 kJ/mol
Barrier: 81 ± 2 kJ/mol


Reactant: CC=C=C(C)N(C=O)O[SiH2]C
Product: CC=C=C(C)/N=C/O[SiH](C)O
Reaction energy: -321 ± 3 kJ/mol
Barrier: 119 ± 3 kJ/mol

Reactant: CC=C=C(C)N(C=O)O[SiH2]C
Product: C/C=C1/OC(O[SiH2]C)N=C1C
Reaction energy: -246 ± 3 kJ/mol
Barrier: 191 ± 3 kJ/mol

Reactant: CC=C=C(C)N(C=O)O[SiH2]C
Product: C/C=C/C(C)=[N+](/C=O)[SiH](C)[O-]
Reaction energy: -219 ± 3 kJ/mol
Barrier: 204 ± 4 kJ/mol

Reactant: CC=C=C(C)N(C=O)O[SiH2]C
Product: C/C=C\C(C)=[N+](\C=O)[SiH](C)[O-]
Reaction energy: -205 ± 3 kJ/mol
Barrier: 207 ± 4 kJ/mol

Reactant: CC=C=C(C)N(C=O)O[SiH2]C
Product: CC=C=C(C)N=C=O.C[SiH2]O
Reaction energy: -150 ± 3 kJ/mol
Barrier: 235 ± 9 kJ/mol

Reactant: CC=C=C(C)N(C=O)O[SiH2]C
Product: CC=C=C(C)N(O)[SiH2]C.[C-]#[O+]
Reaction energy: 87 ± 3 kJ/mol
Barrier: 247 ± 3 kJ/mol

Reactant: CC=C=C(C)N(C=O)O[SiH2]C
Product: CC#CCC.C[SiH2]ON=C=O
Reaction energy: 83 ± 3 kJ/mol
Barrier: 310 ± 3 kJ/mol


Reactant: C=CC(=C)OC.CC(=O)OCN=C=S
Product: C=CC1(OC)C/C(=N/COC(C)=O)S1
Reaction energy: -34 ± 4 kJ/mol
Barrier: 102 ± 4 kJ/mol

Reactant: C=CC(=C)OC.CC(=O)OCN=C=S
Product: C=C(CCC(N=C=S)OC(C)=O)OC
Reaction energy: -114 ± 4 kJ/mol
Barrier: 331 ± 4 kJ/mol


Reactant: CC1(/C=C(\F)C=N)CC1=O
Product: C=C(C)/C=C(\F)C=N.[C-]#[O+]
Reaction energy: -95 ± 3 kJ/mol
Barrier: 120 ± 9 kJ/mol

Reactant: CC1(/C=C(\F)C=N)CC1=O
Product: C=C1OC(F)(C=N)C=C1C
Reaction energy: -139 ± 3 kJ/mol
Barrier: 122 ± 9 kJ/mol

Reactant: CC1(/C=C(\F)C=N)CC1=O
Product: C[C@]12C[C@@]1(O)[C@@H]2C(F)=C=N
Reaction energy: 144 ± 3 kJ/mol
Barrier: 317 ± 3 kJ/mol


Reactant: CCS[C@H]1OC[C@]1(C)CC
Product: C=O.CCS/C=C(\C)CC
Reaction energy: 44 ± 3 kJ/mol
Barrier: 230 ± 3 kJ/mol

Reactant: CCS[C@H]1OC[C@]1(C)CC
Product: C=C(C)CC.CCSC=O
Reaction energy: -12 ± 3 kJ/mol
Barrier: 270 ± 3 kJ/mol


Reactant: C[C@H]1CC(S)=C[C@@H]1N
Product: C[C@H]1CC(=S)C[C@@H]1N
Reaction energy: -11 ± 2 kJ/mol
Barrier: 218 ± 2 kJ/mol

Reactant: C[C@H]1CC(S)=C[C@@H]1N
Product: CC(C)C(N)C=C=S
Reaction energy: 81 ± 2 kJ/mol
Barrier: 307 ± 2 kJ/mol

Reactant: C[C@H]1CC(S)=C[C@@H]1N
Product: C=C(S)CC(C)C=N
Reaction energy: 62 ± 2 kJ/mol
Barrier: 407 ± 2 kJ/mol

Reactant: C[C@H]1CC(S)=C[C@@H]1N
Product: CCC/C(S)=C\C=N
Reaction energy: 46 ± 2 kJ/mol
Barrier: 419 ± 2 kJ/mol


Reactant: CCC/C=N/OC
Product: CCCC#N.CO
Reaction energy: -117 ± 2 kJ/mol
Barrier: 241 ± 2 kJ/mol


Reactant: FC(F)(F)CN=C=S.Nc1ccccc1
Product: N=C1C=CC=CC1C(=S)NCC(F)(F)F
Reaction energy: 27 ± 4 kJ/mol
Barrier: 181 ± 5 kJ/mol

Reactant: FC(F)(F)CN=C=S.Nc1ccccc1
Product: NC1=C[C@H]2C=C[C@@H]1S/C2=N/CC(F)(F)F
Reaction energy: 76 ± 4 kJ/mol
Barrier: 181 ± 4 kJ/mol

Reactant: FC(F)(F)CN=C=S.Nc1ccccc1
Product: NC1=CCC(C(=S)/N=C/C(F)(F)F)C=C1
Reaction energy: 115 ± 4 kJ/mol
Barrier: 242 ± 4 kJ/mol

Reactant: FC(F)(F)CN=C=S.Nc1ccccc1
Product: NC1(C(N=C=S)C(F)(F)F)C=CCC=C1
Reaction energy: 56 ± 4 kJ/mol
Barrier: 243 ± 4 kJ/mol

Reactant: FC(F)(F)CN=C=S.Nc1ccccc1
Product: N[C@@H]1C=C[C@@H]([C@H](N=C=S)C(F)(F)F)C=C1
Reaction energy: 57 ± 4 kJ/mol
Barrier: 308 ± 4 kJ/mol


Reactant: C#N.COCCN=C=S
Product: COC/C=N\C(=S)C=N
Reaction energy: 28 ± 3 kJ/mol
Barrier: 195 ± 3 kJ/mol

Reactant: C#N.COCCN=C=S
Product: COC/C=N/C(=S)C=N
Reaction energy: 29 ± 3 kJ/mol
Barrier: 200 ± 3 kJ/mol

Reactant: C#N.COCCN=C=S
Product: COCC/N=C(/S)C#N
Reaction energy: -14 ± 3 kJ/mol
Barrier: 217 ± 3 kJ/mol

Reactant: C#N.COCCN=C=S
Product: COC(C=N)CN=C=S
Reaction energy: -38 ± 3 kJ/mol
Barrier: 389 ± 3 kJ/mol


Reactant: CSSN1N=CCC=C1C
Product: C#N.C=C/C(C)=N/SSC
Reaction energy: 29 ± 3 kJ/mol
Barrier: 162 ± 3 kJ/mol

Reactant: CSSN1N=CCC=C1C
Product: CSS[NH+]1[N-]C=CC=C1C
Reaction energy: 163 ± 3 kJ/mol
Barrier: 199 ± 3 kJ/mol

Reactant: CSSN1N=CCC=C1C
Product: CSS[N-]/C(C)=C\CC#[NH+]
Reaction energy: 193 ± 9 kJ/mol
Barrier: 323 ± 3 kJ/mol

Reactant: CSSN1N=CCC=C1C
Product: C#CC.C=C/N=N/SSC
Reaction energy: 244 ± 3 kJ/mol
Barrier: 332 ± 3 kJ/mol

Reactant: CSSN1N=CCC=C1C
Product: CSS/N=C(\C)CCC#N
Reaction energy: -94 ± 3 kJ/mol
Barrier: 391 ± 3 kJ/mol


Reactant: CS[C@H]1C=C(C)[C@H](O)SN1
Product: CSC(/C=C(/C)C=O)[NH2+][S-]
Reaction energy: 100 ± 3 kJ/mol
Barrier: 125 ± 3 kJ/mol

Reactant: CS[C@H]1C=C(C)[C@H](O)SN1
Product: C=S.C[C@H]1C=CNS[C@H]1O
Reaction energy: 127 ± 3 kJ/mol
Barrier: 193 ± 3 kJ/mol

Reactant: CS[C@H]1C=C(C)[C@H](O)SN1
Product: CSC(/C=C(/C)C=O)NS
Reaction energy: 40 ± 3 kJ/mol
Barrier: 224 ± 3 kJ/mol

Reactant: CS[C@H]1C=C(C)[C@H](O)SN1
Product: CSC(N)/C=C(/C)C(O)=S
Reaction energy: -32 ± 3 kJ/mol
Barrier: 272 ± 3 kJ/mol

Reactant: CS[C@H]1C=C(C)[C@H](O)SN1
Product: CSC1=CC(C)=CSN1.O
Reaction energy: 21 ± 3 kJ/mol
Barrier: 289 ± 3 kJ/mol

Reactant: CS[C@H]1C=C(C)[C@H](O)SN1
Product: CS/C(=C/C(C)=C/O)NS
Reaction energy: 67 ± 3 kJ/mol
Barrier: 299 ± 3 kJ/mol


Reactant: NC([O-])/C=C/c1cccs1
Product: NC=O.[CH-]=Cc1cccs1
Reaction energy: 34 ± 3 kJ/mol
Barrier: 108 ± 3 kJ/mol

Reactant: NC([O-])/C=C/c1cccs1
Product: N.O=C/C=[C-]/c1cccs1
Reaction energy: 34 ± 3 kJ/mol
Barrier: 159 ± 3 kJ/mol

Reactant: NC([O-])/C=C/c1cccs1
Product: N/C=C\C=O.[c-]1cccs1
Reaction energy: 24 ± 3 kJ/mol
Barrier: 392 ± 3 kJ/mol